Loss of ammonia, calculated barrier and reaction energy (electronic energies, gas phase; products apart; closed-shell steps only; machine-learned potential, ±0.6 kcal/mol)

(barrier, reaction energy; kcal/mol)
NO/C(SCBr)=C(\S)Br → N.O=C(SCBr)C(=S)Br: 19.6, -43.9
C[C@H](F)/C(S)=C/[C@@H](N)O → CC(F)/C(S)=C/C=O.N: 41.0, +6.5
CC(O)/C(N)=C/C(N)N → CC(O)/C(N)=C/C=N.N: 54.7, +5.6
CO[C@H](OC(N)=O)[C@@H](C)N → CO[C@@H]1OC(=O)N[C@@H]1C.N: 56.6, +5.0
CC(NN)C(N)=O → CC(=N)C(N)=O.N: 65.3, -15.1
N=C(N)/C(=C\O)NN → N.N#C/C(=C\O)NN: 65.8, +21.2
CO/C(CN(C)N)=C(\C)N → C/N=C\C(OC)=C(\C)N.N: 66.7, -10.5
CC1CP(C)C(SN)=N1 → CC1=NC(=S)P(C)C1.N: 71.4, +4.6
COC(N)CN(C)S → CO/C=C/N(C)S.N: 73.0, +19.4
CCC(C#CO)CCCN → C=CCC(C#CO)CC.N: 73.8, +14.3
C[C@]1(N)CCOC[C@@H]1Br → CC1=CCOCC1Br.N: 77.7, +16.6
C[C@]1(N)CCOC[C@@H]1Br → C=C1CCOCC1Br.N: 78.0, +18.5